Lowest calculated barriers found (electronic energies, gas phase; products apart; machine-learned potential, ±2 kJ/mol)

# NC1N=NC(Cl)=N1
- N#N.N/C=N\[C]Cl: activation energy 85 kJ/mol; reaction energy -20 kJ/mol
- Nc1nc(Cl)n[nH]1: activation energy 106 kJ/mol; reaction energy -141 kJ/mol
- Nc1nnc(Cl)[nH]1: activation energy 142 kJ/mol; reaction energy -109 kJ/mol
- Nn1cnc(Cl)n1: activation energy 201 kJ/mol; reaction energy -33 kJ/mol
- Nn1cnnc1Cl: activation energy 270 kJ/mol; reaction energy 10 kJ/mol